Computed reactions, easiest found (electronic energies, gas phase; products apart; ±0.4 kcal/mol)

Start: C=C(O)C(C)/C(O)=C\O

| product | barrier (kcal/mol) | reaction energy (kcal/mol) | kind |
|---|---|---|---|
| C[C@@H]1[C@](C)(O)[C@@]1(O)C=O | 26.4 | -3.0 |  |
| C[C@@H]1C(=O)[C@@H](O)[C@@]1(C)O | 37.0 | -9.3 |  |
| C[C@H]1[C@](C)(O)[C@]1(O)C=O | 40.8 | -2.4 |  |
| C/C=C(\O)CO.C=C=O | 43.5 | 14.3 | loss of ketene |
| C=C(O)C(C)C(=O)CO | 57.3 | -13.9 | [1,3] hydrogen shift |
| C[C@@H]1[C@@]2(O)[C@@H](O)C[C@@]12O | 76.7 | 17.7 |  |